Calculated start, saddle point and product (gas phase, no zero-point energy; ±1.8 kJ/mol)

CC1CNC1=O → C=CC.N=C=O (retro-[2+2] cycloaddition)

Start (Å)
O 1.4 0.8 -1.7
C 0.5 0.7 -1.0
N -0.9 0.7 -1.2
C -1.2 0.3 0.1
C 0.3 0.3 0.5
C 0.9 -1.0 0.9
H -1.4 0.8 -2.1
H -1.9 1.0 0.6
H -1.7 -0.7 0.2
H 0.5 1.1 1.1
H 2.0 -1.0 0.9
H 0.6 -1.8 0.2
H 0.6 -1.3 1.9

Saddle point (Å), 222 kJ/mol above the start
O 1.4 0.7 -1.4
C 0.3 0.7 -1.1
N -0.9 0.9 -1.5
C -1.3 0.2 0.5
C 0.1 0.2 0.7
C 0.9 -1.0 0.9
H -0.9 1.1 -2.5
H -1.9 1.0 0.7
H -1.8 -0.8 0.2
H 0.5 1.1 1.2
H 1.9 -0.9 0.5
H 0.5 -1.9 0.3
H 1.0 -1.3 1.9

Product (Å), +35 kJ/mol from the start
O 1.3 0.7 -1.7
C 0.3 0.9 -2.1
N -0.9 1.1 -2.4
C -1.2 0.1 0.8
C 0.0 0.1 1.3
C 0.9 -1.1 1.2
H -1.2 1.4 -3.4
H -1.9 1.0 0.9
H -1.7 -0.8 0.4
H 0.4 1.0 1.7
H 1.8 -0.9 0.6
H 0.4 -2.0 0.8
H 1.3 -1.4 2.2

Changing bonds at start, saddle and product (Å; atoms numbered as listed): C2–C5 1.54, 1.83, 3.51; N3–C4 1.46, 2.20, 3.44